Computed reactions, easiest found (gas phase, no zero-point energy; reactants and products apart)

reactant: FC1=C(NS)C1.OCC1CSC1
product: F[C@H]1C[C@]1(NS)OCC1CSC1
barrier: 34.8 ± 0.8 kcal/mol
reaction energy: -48.0 ± 0.8 kcal/mol

reactant: FC1=C(NS)C1.OCC1CSC1
product: OC[C@H]1CS[C@@]2(F)C[C@]2(NS)C1
barrier: 61.7 ± 2.2 kcal/mol
reaction energy: -48.4 ± 0.8 kcal/mol

reactant: O/C=C(/F)S.O=c1[nH]c(P)cs1
product: O=C[C@](F)(S)[C@@]1(P)CSC(=O)N1
barrier: 28.8 ± 0.8 kcal/mol
reaction energy: -20.3 ± 0.8 kcal/mol

reactant: O/C=C(/F)S.O=c1[nH]c(P)cs1
product: O=C[C@](F)(S)[C@@H]1SC(=O)N[C@H]1P
barrier: 31.2 ± 0.8 kcal/mol
reaction energy: -20.7 ± 0.8 kcal/mol

reactant: C=C(Cl)[C@]1(SC(C)=S)C[C@H]1C
product: CC(=S)SC/C(Cl)=C1/CC1C
barrier: 33.7 ± 0.8 kcal/mol
reaction energy: 9.3 ± 0.8 kcal/mol

reactant: C=C(Cl)[C@]1(SC(C)=S)C[C@H]1C
product: C=C1SC[C@@H](Cl)[C@@]2(C[C@H]2C)S1
barrier: 54.8 ± 0.8 kcal/mol
reaction energy: -10.0 ± 0.8 kcal/mol

reactant: C=C(Cl)[C@]1(SC(C)=S)C[C@H]1C
product: C=C(S)S[C@@]1(C(=C)Cl)C[C@H]1C
barrier: 59.1 ± 0.8 kcal/mol
reaction energy: 11.2 ± 0.8 kcal/mol

reactant: CCSC(F)(Br)[Si](C)(C)C
product: Br.C/C=[S+]\[C-](F)[Si](C)(C)C
barrier: 49.3 ± 0.7 kcal/mol
reaction energy: 52.2 ± 0.7 kcal/mol

reactant: CCSC(F)(Br)[Si](C)(C)C
product: CC[S+](F)[C-](Br)[Si](C)(C)C
barrier: 51.2 ± 0.7 kcal/mol
reaction energy: 24.1 ± 0.7 kcal/mol

reactant: CCSC(F)(Br)[Si](C)(C)C
product: CCS[Si](C)(C)C(C)(F)Br
barrier: 72.6 ± 0.7 kcal/mol
reaction energy: -17.2 ± 0.7 kcal/mol

reactant: CCSC(F)(Br)[Si](C)(C)C
product: C=C.C[Si](C)(C)C(F)(S)Br
barrier: 75.2 ± 0.7 kcal/mol
reaction energy: 27.2 ± 0.7 kcal/mol

reactant: CCSC(F)(Br)[Si](C)(C)C
product: C=[Si](C)C.CCSC(F)Br
barrier: 91.8 ± 0.8 kcal/mol
reaction energy: 55.0 ± 0.7 kcal/mol

reactant: CC(=C=O)C(=O)N(C)CN
product: C/C(C=O)=C(\[O-])N(C)C=[NH2+]
barrier: 32.5 ± 0.7 kcal/mol
reaction energy: 7.7 ± 0.7 kcal/mol

reactant: CC(=C=O)C(=O)N(C)CN
product: CN(CN)/C(O)=C1/CC1=O
barrier: 55.5 ± 0.7 kcal/mol
reaction energy: 40.7 ± 0.7 kcal/mol

reactant: CC(=C=O)C(=O)N(C)CN
product: CC1=C(O)CN(CN)C1=O
barrier: 69.2 ± 0.7 kcal/mol
reaction energy: -18.0 ± 0.7 kcal/mol

reactant: CC(=C=O)C(=O)N(C)CN
product: C=C(C=O)C(=O)N(C)CN
barrier: 72.7 ± 0.7 kcal/mol
reaction energy: 2.4 ± 0.7 kcal/mol

reactant: CC(C)C(=O)C(N)(F)CN
product: CC(C)C(=O)C(=N)CN.F
barrier: 41.6 ± 0.7 kcal/mol
reaction energy: 16.4 ± 0.7 kcal/mol

reactant: CC(C)C(=O)C(N)(F)CN
product: CC(C)[C@]1(O)NC[C@@]1(N)F
barrier: 58.5 ± 0.7 kcal/mol
reaction energy: 14.9 ± 0.7 kcal/mol

reactant: CC(C)C(=O)C(N)(F)CN
product: CC(C)C(=O)C([NH3+])(F)[CH-]N
barrier: 82.2 ± 0.7 kcal/mol
reaction energy: 81.1 ± 0.8 kcal/mol

reactant: CC(C)C(=O)C(N)(F)CN
product: CCC.NC1(F)CNC1=O
barrier: 96.7 ± 0.7 kcal/mol
reaction energy: 17.4 ± 0.7 kcal/mol

reactant: CC(C)C(=O)C(N)(F)CN
product: CC(C)C=O.N=C(F)CN
barrier: 97.6 ± 2.1 kcal/mol
reaction energy: 21.5 ± 0.7 kcal/mol